Loss of chloride: 6 computed examples (electronic energies, gas phase; products in contact; machine-learned potential, ±0.6 kcal/mol)

barrier, reaction energy in kcal/mol
- COCC(Cl)CCC[O-] → CO/C=C\CCCO.[Cl-]: 16, -31
- [O-]CCCC(Cl)C1CC1 → C1COC(C2CC2)C1.[Cl-]: 9, -38
- CC(=O)CC(Cl)CCC[O-] → CC(=O)CC1CCCO1.[Cl-]: 11, -37
- [O-]CCCC(Cl)CF → FCC1CCCO1.[Cl-]: 9, -40
- [O-]CCCC(Cl)CO → O/C=C/CCCO.[Cl-]: 20, -20
- NC(Cl)CCC[O-] → N[C]CCCO.[Cl-]: 24, -11